Calculated reactions, lowest barriers found (electronic energies, gas phase; products apart; ±0.8 kcal/mol)

reaction, reaction energy, barrier (kcal/mol)
C=CP(C)C(C)C(=O)CNC -> C/C=C(/CNC)OC/C=P\C | 28 | 50
C=CP(C)C(C)C(=O)CNC -> C=CP(C)[C@H](C)[C@@]1(O)CN1C | 21 | 66
C=CP(C)C(C)C(=O)CNC -> C=CP(C)C(C)C(=C)O.C=N | 28 | 69
C=CP(C)C(C)C(=O)CNC -> C=CP(C)C(C)C=O.C=NC | 26 | 87
C=CP(C)C(C)C(=O)CNC -> CC1C(=O)CN(C)CCP1C | -15 | 90